Computed activation energies (gas phase, electronic energies; closed-shell steps only)

Start: C=COC(=C)C
* C#CC.CC=O, activation energy 60.6 ± 0.3 kcal/mol
* C#C.CC(C)=O, activation energy 61.2 ± 0.3 kcal/mol
* C=C=C.CC=O, activation energy 63.7 ± 0.4 kcal/mol
* C=CCC(C)=O, activation energy 68.6 ± 0.3 kcal/mol
* C[C@]12CC[C@H]1O2, activation energy 68.7 ± 0.5 kcal/mol
* C=C(C)CC=O, activation energy 77.6 ± 0.4 kcal/mol

---

Start: C1=NP2NC=C1O2
* N=Cc1cnpo1, activation energy 3.4 ± 0.6 kcal/mol
* O=C1[C@@H]2N=PN[C@H]12, activation energy 35.3 ± 0.5 kcal/mol

---

Start: C[C@H]1CCSN[C@@H]1[C@H](C)N
* C=C[C@H]1NSCC[C@@H]1C.N, activation energy 72.7 ± 0.7 kcal/mol
* CC1CCSNC1.CC=N, activation energy 102.2 ± 0.7 kcal/mol
* CCCCS/N=C/C(C)N, activation energy 103.9 ± 0.7 kcal/mol
* C=CN.CC1CCSNC1, activation energy 107.6 ± 0.7 kcal/mol

---

Start: CCCB1[SiH2]NN1C
* C=[N+]1N[SiH2][BH-]1CCC, activation energy 49.3 ± 0.6 kcal/mol
* CCCBN(C)[SiH]=N, activation energy 54.2 ± 2.1 kcal/mol
* C=NB(CCC)[SiH2]N, activation energy 68.2 ± 0.6 kcal/mol
* CCB1C[SiH2]NN1C, activation energy 98.2 ± 0.6 kcal/mol

---

Start: CC(C)(Cl)O[BH2-]/C=[N+](\O)[SiH3]
* CC(C)(Cl)OBCN(O)[SiH3], activation energy 7.8 ± 0.7 kcal/mol
* CC(C)(Cl)[OH+][BH2-]/C=N\O[SiH3], activation energy 15.1 ± 0.7 kcal/mol
* C=C(C)O[BH2-]/C=[N+](\O)[SiH3].Cl, activation energy 24.1 ± 0.7 kcal/mol
* CC(C)(Cl)[OH+][BH2-]/C=[N+](\O)[SiH2-], activation energy 52.6 ± 0.8 kcal/mol

---

Start: CC/C(Cl)=C(\C)F
* CC=C=C(C)F.Cl, activation energy 76.6 ± 0.5 kcal/mol
* C=C=C(Cl)CC.F, activation energy 76.7 ± 0.5 kcal/mol
* C.C=C(F)C(=C)Cl, activation energy 82.9 ± 2.1 kcal/mol

---

Start: C=C(Cl)C(N)(F)C(=O)SCS
* N/C(C(=O)SCS)=C(\Cl)CF, activation energy 48.4 ± 0.8 kcal/mol

---

Start: C=NCOC(C)(F)CC
* C=NCOC(=C)CC.F, activation energy 50.6 ± 0.6 kcal/mol
* C=NCO/C(C)=C\C.F, activation energy 51.9 ± 0.6 kcal/mol
* C=C(F)CC.C=NCO, activation energy 72.3 ± 0.6 kcal/mol
* C=NCCC.CC(=O)F, activation energy 92.6 ± 0.7 kcal/mol
* C[C@H]1CNCO[C@]1(C)F, activation energy 96.3 ± 0.7 kcal/mol

---

Start: CPC(C)(COON)CSC
* CPC(C)(CO[NH2+][O-])CSC, activation energy 16.1 ± 2.1 kcal/mol

---

Start: O=C(CO)[S+]=C=C[O-]
* O=C=CSC(=O)CO, activation energy 9.8 ± 0.6 kcal/mol

---

Start: CCC(F)C#CN
* CCC=C=C(N)F, activation energy 54.4 ± 0.5 kcal/mol
* C/C=C/C#CN.F, activation energy 56.7 ± 0.5 kcal/mol
* CCC=C=C=N.F, activation energy 58.4 ± 0.5 kcal/mol
* C=C.NC=C=CF, activation energy 59.0 ± 0.5 kcal/mol
* NC1=CC(F)CC1, activation energy 69.6 ± 0.5 kcal/mol
* CCC(F)C=C=N, activation energy 75.3 ± 0.5 kcal/mol

---

Start: NCNOC=O
* C1NN1.O=CO, activation energy 40.2 ± 0.4 kcal/mol
* OC1NCNO1, activation energy 41.4 ± 0.5 kcal/mol
* N=CN.O=CO, activation energy 43.9 ± 0.4 kcal/mol
* C=NOC=O.N, activation energy 54.1 ± 0.5 kcal/mol